Computed reactions, easiest found (gas phase, electronic energies; relative to separate molecules; products apart, ions in contact; machine-learned potential)

{
  "reactant": "C/C(=C/O)CS.C=C(Cl)C(=O)Cl",
  "reactions_kj_mol": [
    {
      "product": "C/C(=C\\S)[C@@H](O)[C@](C)(Cl)C(=O)Cl",
      "barrier": 107,
      "reaction_energy": -108,
      "error": 4,
      "type": "addition"
    },
    {
      "product": "C=C(CS)[C@@H](O)C[C@H](Cl)C(=O)Cl",
      "barrier": 108,
      "reaction_energy": -90,
      "error": 4,
      "type": "addition"
    },
    {
      "product": "C[C@](C=O)(CS)[C@](C)(Cl)C(=O)Cl",
      "barrier": 126,
      "reaction_energy": -109,
      "error": 4,
      "type": "addition"
    },
    {
      "product": "C=C(CS)[C@@H](O)[C@@](O)(Cl)C(=C)Cl",
      "barrier": 141,
      "reaction_energy": -20,
      "error": 4,
      "type": "addition"
    },
    {
      "product": "C=C(Cl)C(O)(Cl)SC/C(C)=C\\O",
      "barrier": 163,
      "reaction_energy": -23,
      "error": 4,
      "type": "addition"
    }
  ]
}


{
  "reactant": "C#CC(N)=C=N.CC(C)N=N",
  "reactions_kj_mol": [
    {
      "product": "C#CC(=N)C(=N)NNC(C)C",
      "barrier": 62,
      "reaction_energy": -185,
      "error": 3,
      "type": "addition"
    }
  ]
}


{
  "reactant": "C[C@@H](N)C[C@](C)([SiH3])CC=O",
  "reactions_kj_mol": [
    {
      "product": "C[C@@H](N)C[C@@]1(C)CCO[SiH2]1",
      "barrier": 196,
      "reaction_energy": -145,
      "error": 3
    },
    {
      "product": "C=C([SiH3])CC(C)N.C=CO",
      "barrier": 259,
      "reaction_energy": 115,
      "error": 3
    },
    {
      "product": "C/C=C/C(C)([SiH3])CC=O.N",
      "barrier": 302,
      "reaction_energy": 54,
      "error": 3,
      "type": "loss of ammonia"
    },
    {
      "product": "C=C=O.C[C@H]([SiH3])C[C@@H](C)N",
      "barrier": 331,
      "reaction_energy": 82,
      "error": 3,
      "type": "loss of ketene"
    },
    {
      "product": "C.CC([SiH3])(CC=N)CC=O",
      "barrier": 363,
      "reaction_energy": 65,
      "error": 9,
      "type": "loss of methane"
    },
    {
      "product": "CC(C)([SiH3])CC=O.CC=N",
      "barrier": 430,
      "reaction_energy": 73,
      "error": 3
    },
    {
      "product": "C.CC([SiH3])(/C=C/N)CC=O",
      "barrier": 460,
      "reaction_energy": 66,
      "error": 3,
      "type": "loss of methane"
    }
  ]
}


{
  "reactant": "CS(=O)C(C)(C)C[OH2+]",
  "reactions_kj_mol": [
    {
      "product": "C[S+]1OCC1(C)C.O",
      "barrier": 38,
      "reaction_energy": -89,
      "error": 2,
      "type": "loss of water"
    },
    {
      "product": "C[C+](C)CS(C)=O.O",
      "barrier": 70,
      "reaction_energy": -50,
      "error": 2,
      "type": "loss of water"
    },
    {
      "product": "C[S+](O)C(C)(C)CO",
      "barrier": 235,
      "reaction_energy": -151,
      "error": 2
    }
  ]
}


{
  "reactant": "C=C(C)C(=C=C=O)N(C)O",
  "reactions_kj_mol": [
    {
      "product": "C=C(C)/C(C=C=O)=[N+](\\C)[O-]",
      "barrier": 31,
      "reaction_energy": -30,
      "error": 3,
      "type": "[1,4] hydrogen shift"
    },
    {
      "product": "CC(C)=C(C#C[O-])[N+](C)=O",
      "barrier": 177,
      "reaction_energy": 126,
      "error": 9,
      "type": "[1,5] hydrogen shift"
    },
    {
      "product": "C=C(C)C#CC=O.C=NO",
      "barrier": 257,
      "reaction_energy": 105,
      "error": 3
    },
    {
      "product": "C=NC(=C=C=O)C(=C)C.O",
      "barrier": 278,
      "reaction_energy": -61,
      "error": 3,
      "type": "loss of water"
    }
  ]
}


{
  "reactant": "C/C=C1/CCN1.C=c1ooc(=S)c1=C",
  "reactions_kj_mol": [
    {
      "product": "C[C@@H]1Cc2ooc(=S)c2C[C@@]12CCN2",
      "barrier": 87,
      "reaction_energy": -243,
      "error": 9,
      "type": "[4+2] cycloaddition"
    },
    {
      "product": "C=C1OOC(=S)[C@@]1(C)[C@@H](C)C1=CCN1",
      "barrier": 108,
      "reaction_energy": -82,
      "error": 4,
      "type": "addition"
    }
  ]
}


{
  "reactant": "CC(=N)[C@@]1(F)CN[C@H](C)N1",
  "reactions_kj_mol": [
    {
      "product": "CC(=N)C1=NC(C)NC1.F",
      "barrier": 171,
      "reaction_energy": 34,
      "error": 3,
      "type": "loss of hydrogen fluoride"
    },
    {
      "product": "C.CC(=N)C1(F)CN=CN1",
      "barrier": 362,
      "reaction_energy": 40,
      "error": 3,
      "type": "loss of methane"
    }
  ]
}


{
  "reactant": "C#CN(/C=N\\O)CC",
  "reactions_kj_mol": [
    {
      "product": "C=C1ON=CN1CC",
      "barrier": 156,
      "reaction_energy": -171,
      "error": 2
    }
  ]
}